Calculated reaction energies (electronic energies, gas phase; reactants and products apart; closed-shell steps only)

**CCC1=C(C)C(NO)NN1**

| product | reaction energy (kcal/mol) |
|---|---|
| CC[C-]([NH+]=N)/C(C)=C\NO | +22.5 ± 0.7 |
| CCC1=[NH+][N-][C@@H](NO)[C@H]1C | +13.8 ± 0.7 |
| CCC1NNC=C1C.N=O | +35.4 ± 2.1 |
| CCc1[nH][nH]c(=N)c1C.O | -41.3 ± 0.7 |

---

**C=CC1NCCC1=C=O**

| product | reaction energy (kcal/mol) |
|---|---|
| O=C1CC2C=C1CCN2 | +16.6 ± 0.6 |
| C[C@@H]1C(=O)C2=CCN[C@@H]21 | +6.1 ± 0.6 |
| O=C1C=C[C@@H]2NCC[C@H]12 | -28.7 ± 0.6 |
| C=C/C=C(/C=O)CC=N | -5.4 ± 0.7 |
| C=CC1[NH2+]CC=C1[C-]=O | +67.3 ± 0.6 |
| O=C1CC=C2NCCC12 | -25.6 ± 0.6 |

---

**C=N[C]C1=CC1.CC1(F)NN1**

| product | reaction energy (kcal/mol) |
|---|---|
| C=N[C-](C1=CC1)[NH+]1NC1(C)F | +8.7 ± 0.8 |